Calculated reactions (gas phase, electronic energies; products apart; machine-learned potential, ±3 kJ/mol)

CC[C@@:1]1(C)[O:2][CH2:3][C@@H:4]1SF → CC[C:1](C)=[O:2].FS[CH:4]=[CH2:3] (retro-[2+2] cycloaddition): broken C1-C4, O2-C3; activation energy 214 kJ/mol   reaction energy +10 kJ/mol

CC[C@@]1(C)OC[C@@H:1]1[S:2][F:3] → CCC1(C)OC[C:1]1=[S:2].[FH:3] (loss of hydrogen fluoride): broken C1-H4, S2-F3; formed F3-H4; activation energy 225 kJ/mol   reaction energy -19 kJ/mol

CC[C@@:1]1(C)[O:2][CH2:3][C@@H:4]1SF → CC/[C:1](C)=[CH:4]/SF.[O:2]=[CH2:3] (retro-[2+2] cycloaddition): broken C1-O2, C3-C4; activation energy 235 kJ/mol   reaction energy +52 kJ/mol

CC[C@@]1(C)[O:1]C[C@@H:2]1SF → CCC1(C)[OH+:1]C[C-:2]1SF (hydrogen shift): broken C2-H3; formed O1-H3; activation energy 308 kJ/mol   reaction energy +222 kJ/mol

---

O=C(F)[C@:1]12[NH:2][C@H:3]1[NH:4]2 → O=C(F)[C:1]([CH:3]=[NH:2])=[NH:4] (rearrangement): broken C1-N2, C3-N4; activation energy 68 kJ/mol   reaction energy -222 kJ/mol

O=[C:1](F)[C@@:2]12N[C@@H:3]1N2 → O=[C:1](F)[CH:3]1N[C:2]N1 (rearrangement): broken C1-C2, C2-C3; formed C1-C3; activation energy 211 kJ/mol   reaction energy -57 kJ/mol